Loss of hydrogen sulfide: 6 computed examples (electronic energies, gas phase; products apart; closed-shell steps only)

(barrier, reaction energy; eV)
CC1(C(N)S)CC1 | CC1(C=N)CC1.S | 1.58 ± 0.02 | 0.62 ± 0.02
CC1=C(C=C=O)CC1C(S)S | CC1=C(C=C=O)CC1C=S.S | 2.02 ± 0.04 | 0.80 ± 0.03
CC/C(=C/S)C(C)(C)S | CCC(C=S)=C(C)C.S | 1.37 ± 0.03 | 0.46 ± 0.03
CC1(S)N=C(N)CNO1 | CC1=NC(=N)CNO1.S | 2.16 ± 0.03 | 0.67 ± 0.03
C/C(=N\O)[C@H](C)C[C@H](C)S | C=CCC(C)/C(C)=N/O.S | 2.97 ± 0.03 | 0.94 ± 0.03
C=N/C(N)=C(\C)N(S)CC | C=NC(=N)/C(C)=N/CC.S | 1.20 ± 0.09 | 0.07 ± 0.03